Lowest calculated barriers found (electronic energies, gas phase; reactants and products apart; closed-shell steps only)

product, barrier, reaction energy (eV)

From C=[N+]=C=C(C)[O-].CCc1cnoc1
C=N[C@H](C(C)=O)[C@H](C)c1cnoc1	0.97 ± 0.04	-2.05 ± 0.04  (addition)


From CC#CC(C)O.FCOC1=NC1
C=C=C([C@H](C)O)[C@]1(OCF)CN1	1.29 ± 0.04	-1.27 ± 0.04  (addition)
CC(O)=C=C(C)N1CC1OCF	1.55 ± 0.04	-1.34 ± 0.04  (addition)
C/C(=C\[C@H](C)O)[C@]1(OCF)C=N1	1.61 ± 0.04	-1.51 ± 0.04  (addition)
CC#CC(C)O/C(=N\C)OCF	2.75 ± 0.04	-2.03 ± 0.04


From CNC(C)C(C)(C)F
CNC(C)=C(C)C.F	2.60 ± 0.02	+0.62 ± 0.03  (loss of hydrogen fluoride)
C=CC(C)(C)F.CN	3.15 ± 0.02	+0.88 ± 0.02  (loss of methylamine)


From C=CCC(N)O.NS[SiH2]O
C[C@H](C[C@H](N)O)O[SiH2]SN	2.17 ± 0.03	-0.68 ± 0.03  (addition)
C[C@H](C[C@@H](N)O)O[SiH2]SN	2.21 ± 0.03	-0.69 ± 0.03  (addition)
NS[SiH2]OCCCC(N)O	2.43 ± 0.03	-0.56 ± 0.03  (addition)
NC(O)CCCNS[SiH2]O	3.14 ± 0.03	-0.74 ± 0.03  (addition)


From C=C(N)C=C=C(N)N
C=C(N)/C=C/C(=N)N	1.65 ± 0.02	-1.05 ± 0.02  ([1,3] hydrogen shift)
CC(=[NH2+])C=C=C([NH-])N	1.79 ± 0.03	+0.85 ± 0.03  ([1,6] hydrogen shift)
C=C(N)C=C=C([NH-])[NH3+]	2.50 ± 0.02	+1.60 ± 0.03  ([1,3] hydrogen shift)
CC(=N)C=C=C(N)N	2.83 ± 0.02	-0.11 ± 0.02  ([1,3] hydrogen shift)
C#CC(=N)N.C=CN	3.16 ± 0.02	+1.07 ± 0.02


From C=N/N=C(\C)OCC#N
C=C=NN(N=C)C(C)=O	2.45 ± 0.09	+1.27 ± 0.03  ([3,3] sigmatropic shift)
C=N/N=C1\CC(=N)CO1	4.19 ± 0.03	0.00 ± 0.03


From C=C(PC)[C@H](CC)[C@H](P)OC
C=C(PC)C(C=P)CC.CO	2.16 ± 0.03	+0.60 ± 0.03  (loss of methanol)
CO[C@@H](P)[C@H]1CCC[C@H]1PC	4.38 ± 0.03	-0.57 ± 0.03


From C=COC=C.CC12C=C1N2
C=CO[C@H](C)[C@H]1C2=N[C@]21C	0.96 ± 0.03	-1.46 ± 0.03  (addition)
C=COCC[C@H]1C2=N[C@]21C	1.11 ± 0.03	-1.30 ± 0.03  (addition)


From C/C(Cl)=C(/Br)N1OS1
C/C(Cl)=C(/Br)N=S=O	0.40 ± 0.09	-2.89 ± 0.02  (ring opening)


From C=C(C)/C=C/Cl.N=CSO
C=C(C)C(CCl)S(=O)C=N	1.10 ± 0.03	-0.44 ± 0.03  (addition)
CC(C)=CC(Cl)C(=N)SO	1.92 ± 0.03	-1.13 ± 0.03  (addition)
C=C(C)/C=C/Cl.N=C[SH]=O	2.55 ± 0.03	+0.81 ± 0.03  ([1,2] hydrogen shift)


From CSCCS.O=CC1(F)NO1
CSCCSNC(O)(F)C=O	1.69 ± 0.09	-2.72 ± 0.03


From CCC1=CCC(N=O)C1
CC[C@]12C=C[C@H](C1)NO2	1.57 ± 0.03	-0.01 ± 0.03
CCC1=C[C@H]2C[C@@H]1ON2	1.61 ± 0.03	+0.04 ± 0.03
C=C(CC)C1CC=NO1	2.01 ± 0.03	-0.27 ± 0.03  ([3,7] sigmatropic shift)
CCC1=CC/C(=N/O)C1	2.75 ± 0.03	-0.79 ± 0.03  ([1,3] hydrogen shift)